Lowest calculated barriers found (gas phase, no zero-point energy; relative to the pair in contact; products in contact; from a machine-learned potential)

{
  "reactant": "C=[N+]([O-])[O-].CN(C)/C=C/F",
  "reactions_kcal_mol": [
    {
      "product": "C[N+](C)=CC(F)CN([O-])[O-]",
      "barrier": 21.6,
      "reaction_energy": 19.9,
      "error": 2.2,
      "type": "addition"
    },
    {
      "product": "CN(C)/C=[C-]/F.C[N+](=O)[O-]",
      "barrier": 31.2,
      "reaction_energy": 28.7,
      "error": 0.7,
      "type": "hydrogen transfer between molecules"
    },
    {
      "product": "C=[N+]([O-])OC.C[N-]/C=C/F",
      "barrier": 47.2,
      "reaction_energy": 35.7,
      "error": 0.7,
      "type": "substitution at carbon"
    }
  ]
}